Isomers by computed energy, kcal/mol (electronic energies, gas phase; best shapes found; from a machine-learned potential, ±0.6 kcal/mol)

C[C@@H](N)[C@@](N)([SiH3])C=O < C[C@H]1NOC[C@H]1[SiH2]N < C[C@H]1NOC[C@]1(N)[SiH3]
0, 7, 35

CCN(CCl)/N=C/CN < CCN(CCl)NCC=N < CCN(CCl)N1CC1N
0, 4, 16